Calculated reactions, lowest barriers found (gas phase, electronic energies; products apart; closed-shell steps only; ±0.6 kcal/mol)

Start: C=C(ON)N(CN)OC
  C=N.CO/N=C(\C)ON   barrier 40 kcal/mol, reaction energy 5 kcal/mol
  C=N.CO/N=C(/C)ON   barrier 42 kcal/mol, reaction energy 8 kcal/mol
  CO/[N+](CN)=C(\C)O[NH-]   barrier 44 kcal/mol, reaction energy 26 kcal/mol
  C=C(NOC)ON.C=N   barrier 58 kcal/mol, reaction energy 24 kcal/mol